Loss of hydrogen sulfide, calculated barrier and reaction energy (gas phase, no zero-point energy; products apart; closed-shell steps only)

(barrier, reaction energy; kcal/mol)
- CC(=O)C(O)(Cl)C(P)(S)S → CC(=O)C(O)(Cl)C(P)=S.S: 40 ± 1, 14 ± 1
- CC(=C/N)/C(S)=N/CO → CC(=C=NCO)C=N.S: 42 ± 1, 34 ± 1
- C=CC(C)(S)N(C)C=O → C=CC(=C)N(C)C=O.S: 50 ± 1, 14 ± 1
- CC(=O)C(O)(Cl)C(P)(S)S → CC(=O)C(O)(Cl)C(=P)S.S: 53 ± 1, 14 ± 1
- CC[C@]1(S)CCC[C@@H]1C → CCC1=C(C)CCC1.S: 59 ± 1, 16 ± 1
- CC[C@H](C)[C@](C)(S)SC → CC/C(C)=C(\C)SC.S: 60 ± 1, 17 ± 1
- C/N=C1\[C@H](SS)O[C@H](S)[C@H]1Br → C/N=C1/C(Br)=COC1SS.S: 63 ± 1, 17 ± 1
- CC[C@]1(S)CCC[C@@H]1C → CCC1=CCCC1C.S: 63 ± 1, 17 ± 1
- CO[C@H](S)[C@@H]1NC[C@@]1(F)Cl → CO/C=C1\NCC1(F)Cl.S: 65 ± 1, 22 ± 1
- C/N=C1\[C@H](SS)O[C@H](S)[C@H]1Br → C/N=C1\C(=S)O[C@H](S)[C@H]1Br.S: 68 ± 1, 13 ± 1
- S[C@H]1CC[C@@H]2CN21 → C1=CN2CC2C1.S: 69 ± 1, 21 ± 1
- CC(O)CCN(C)S → C/N=C\CC(C)O.S: 69 ± 2, 7 ± 1